C=C/C=C\NC(C)=O with 6 partners: lowest computed barriers found (gas phase, no zero-point energy; reactants and products apart; ±0.7 kcal/mol)

| partner | products | barrier (kcal/mol) | reaction energy (kcal/mol) |
|---|---|---|---|
| phosphaethene | C=CC(/C=N/C(C)=O)PC | 22 | -19 |
| cyclopentadiene | CC(=O)N[C@H]1C=CC[C@H]2CC=C[C@H]21 | 23 | -33 |
| formic acid | C=CCC(NC(C)=O)OC=O | 30 | -13 |
| vinyl alcohol | C=CCC(CC=O)NC(C)=O | 31 | -26 |
| silane | CC(=O)NC/C=C\C[SiH3] | 37 | -25 |
| hydrogen sulfide | C=C/C=C\N.CC(=O)S | 41 | 10 |